[1,5] hydrogen shift: 22 computed examples (gas phase, electronic energies; closed-shell steps only)

reaction energy in kJ/mol
- O=[N+]([O-])C1C=C[NH+]=C1B(O)O → O=[N+]([O-])C1=C(B(O)O)[NH+]=CC1: -25 ± 3
- N=C=C(CF)N=N → N#C/C(CF)=N\N: -126 ± 2
- C=C1CC/C(=C/C)C1=O → C=CC1=C(O)C(=C)CC1: 21 ± 2
- CC/N=N\C(N)=C(/C)O → C/C=N/N=C(/N)C(C)O: -96 ± 3
- C=C(N)C(=N\C)/C(C)=C(/C)Br → C=NC(/C(C)=C(/C)Br)=C(\C)N: -9 ± 3
- C=CC(=C=N)CC(C)=O → C/C=C(\C#N)CC(C)=O: -108 ± 3
- C=C/C(N)=C(/N)CN → C/C=C(N)\C(N)=C/N: 0 ± 2
- NC(=O)/C(=N\C=O)C(F)=C=O → [NH3+]/C([O-])=C(\N=C=O)C(F)=C=O: 85 ± 3
- O=NC#CC#CC1=CN1 → O=NC#CC=C=C1C=N1: -75 ± 9
- O=CCO[SiH3] → [OH+]=CCO[SiH2-]: 261 ± 9
- O=C(Cl)C#CC1C=CC1 → OC(Cl)=C=C=C1C=CC1: 90 ± 3
- CC1=CC=C(Br)OC(=S)O1 → C=C1C=CC(Br)OC(=S)O1: 14 ± 3
- C=CC(=C=N)CC(C)=O → C/C=C(/C#N)CC(C)=O: -104 ± 3
- CC(=O)CO[SiH2]C1CCC1 → CC(=[OH+])CO[SiH-]C1CCC1: 277 ± 9
- C/N=C(/C)OC#CC1=CC1 → C/N=C(/C)OC=C=C1C=C1: -8 ± 3
- CCC1=C(S)C(=S)CCS1 → C/C=C1/SCCC(S)=C1S: 52 ± 3
- CC([SiH3])C(O)=C=C=O → C/C([SiH3])=C(\O)C#CO: 111 ± 2
- CO[SiH2]c1ccccc1 → CO[SiH]=C1C=CCC=C1: 208 ± 3
- CCN1C=C=C=C1C → C=C1C#CCN1CC: 41 ± 2
- [SiH3]OCc1ccc(Cl)cc1 → [SiH3]OC=C1C=CC(Cl)C=C1: 92 ± 3
- Cc1[nH]oc(=O)c1P → Cc1noc(O)c1P: 2 ± 2
- Cl[SiH2]OCCc1ccccc1 → Cl[SiH2]OCCC1=C=CC=CC1: 317 ± 3